Isomers by computed energy, eV (electronic energies, gas phase; best shapes found; ±0.02 eV)

C/C=C(\C)NC=O  0.00
CC/C(C)=N/C=O  0.16
C=C1NCOC1C  0.72
C/C=C(\C)OC=N  0.75
C=C1N[C@H](O)[C@@H]1C  1.00

---

C/C=C(\C=O)COCC  0.00
C=C/C(=C/O)COCC  0.19
CCOCC1=CCC1O  0.86
CCOC[C@]12CC[C@H]1O2  1.28